Lowest calculated barriers found (electronic energies, gas phase; reactants and products apart; closed-shell steps only)

Reactions of CN(CON)C(C)(CS)NN
  C=S.CC(NN)N(C)CON   barrier 305 ± 3 kJ/mol   ΔE 119 ± 3 kJ/mol
  CSC(C)(NN)N(C)CON   barrier 314 ± 3 kJ/mol   ΔE 4 ± 3 kJ/mol
  C=NCON.CC(CS)NN   barrier 323 ± 9 kJ/mol   ΔE 77 ± 3 kJ/mol
Reactions of CC1C=C1S.O=C1CON1
  CC1=C(S)[C@H]1[C@]1(O)CON1   barrier 120 ± 3 kJ/mol   ΔE -55 ± 3 kJ/mol  (addition)
  C[C@H]1C(=S)[C@H]1[C@]1(O)CON1   barrier 127 ± 3 kJ/mol   ΔE -93 ± 3 kJ/mol  (addition)
  C[C@H]1C=C1S[C@]1(O)CON1   barrier 137 ± 3 kJ/mol   ΔE -15 ± 3 kJ/mol  (addition)